Loss of hydrogen chloride, calculated reaction energy and barrier (electronic energies, gas phase; products apart; closed-shell steps only)

reaction energy, barrier in kJ/mol
CN/N=C(\Cl)CC(=C=S)CN → CN/N=C1/CC(=C=S)CN1.Cl: +8 ± 3, 117 ± 3
OBC1(Cl)CCN=N1 → Cl.OBC1=CCN=N1: +37 ± 2, 210 ± 2
C=CC(Cl)(CCF)ON → C=C/C(=C/CF)ON.Cl: +71 ± 3, 129 ± 3
CC(=O)/C(CCl)=C(\C)S → C=C(C(C)=O)C(C)=S.Cl: +65 ± 3, 99 ± 3
CC1(C)CC=CC(Cl)C1 → CC1(C)C=CC=CC1.Cl: +73 ± 3, 185 ± 3
C=C(Cl)[C@@H]1C[C@H](C)CO1 → C#C[C@@H]1C[C@H](C)CO1.Cl: +143 ± 3, 317 ± 3
C[C@@H]1CC(C)(C)[C@@](C)(Cl)C1 → CC1=CC(C)CC1(C)C.Cl: +69 ± 3, 190 ± 3
CO[C@@H]1C[C@H](Cl)[C@H](Cl)O1 → CO[C@@H]1C=C[C@H](Cl)O1.Cl: +71 ± 3, 283 ± 3
C[C@@H](Cl)[C@@H]1CNSCS1 → C=NSCS/C=C/C.Cl: +144 ± 3, 333 ± 9
CC(C)/C(Cl)=N/CN → CC(C)C1=NCN1.Cl: +99 ± 2, 202 ± 2